Lowest calculated barriers found (electronic energies, gas phase; relative to separate molecules; products apart, ions in contact; closed-shell steps only)

From CS[C@@H]1C=C[C@H](CF)C=C1
* C=S.FCC1C=CC=CC1, ΔE 116 ± 3 kJ/mol   barrier 181 ± 3 kJ/mol
* CSC1=C[C@@H]2[C@H](C1)[C@@H]2CF, ΔE 42 ± 3 kJ/mol   barrier 271 ± 3 kJ/mol

---

From CCC/C(C=O)=[N+](F)/N=C\[O-]
* CCCC1(C=O)OC=NN1F, ΔE -54 ± 3 kJ/mol   barrier 48 ± 3 kJ/mol
* CCCC(=C=O)N(F)NC=O, ΔE -29 ± 3 kJ/mol   barrier 146 ± 3 kJ/mol
* CCCC(=C=O)/N=N/C=O.F, ΔE -158 ± 3 kJ/mol   barrier 167 ± 3 kJ/mol
* F.O=CC1=[N+](/N=C\[O-])CCC1, ΔE -208 ± 3 kJ/mol   barrier 180 ± 3 kJ/mol

---

From B/C(=N\C(C)(C)CN)C(C)[SiH3]
* [BH3-]C(C)([SiH3])C#[N+]C(C)(C)CN, ΔE 43 ± 3 kJ/mol   barrier 143 ± 3 kJ/mol
* B[C@H]1[C@@H](C)[SiH2]N1C(C)(C)CN, ΔE -35 ± 3 kJ/mol   barrier 293 ± 4 kJ/mol

---

From CC/C=C/C(/C=N/C)CC
* C=N[C@H]1[C@H](CC)[C@H]1CCC, ΔE 30 ± 3 kJ/mol   barrier 225 ± 3 kJ/mol
* CCC/C=C(/C=N/C)CC, ΔE -23 ± 3 kJ/mol   barrier 346 ± 3 kJ/mol

---

From NC1(Cl)C/C1=C\O
* Cl.N=C1C/C1=C\O, ΔE 96 ± 2 kJ/mol   barrier 130 ± 2 kJ/mol
* NC1=C(C(O)Cl)C1, ΔE 45 ± 2 kJ/mol   barrier 131 ± 2 kJ/mol
* Cl.NC1=CC/1=C\O, ΔE 144 ± 2 kJ/mol   barrier 160 ± 2 kJ/mol

---

From C/C(=C\ON)C(C)(C)N
* CC(=C=O)C(C)(C)N.N, ΔE -133 ± 3 kJ/mol   barrier 327 ± 3 kJ/mol

---

From CCCC(C)=N.C[SiH]1CS1
* CCC[C@]1(C)NC[Si@H](C)S1, ΔE -127 ± 3 kJ/mol   barrier 181 ± 9 kJ/mol
* CC[C@H](C(C)=N)[Si@H](C)CS, ΔE -49 ± 3 kJ/mol   barrier 221 ± 3 kJ/mol
* CS[Si@H](C)[C@H](C)CC(C)=N, ΔE -105 ± 3 kJ/mol   barrier 251 ± 3 kJ/mol

---

From CO/C=C(\C)S.C[C@]12O[C@H]1[C@H]2O
* CO[C@H](C(C)=S)[C@H]1[C@@H](O)[C@@]1(C)O, ΔE -271 ± 4 kJ/mol   barrier 145 ± 4 kJ/mol

---

From C[C@@H]1C=C[C@H](C(F)F)C=C1
* CC1=C[C@H]2[C@@H](C1)[C@H]2C(F)F, ΔE 42 ± 3 kJ/mol   barrier 267 ± 3 kJ/mol
* C[C@H]1[C@@H]2C=C(C(F)F)C[C@H]12, ΔE 45 ± 3 kJ/mol   barrier 277 ± 3 kJ/mol
* C[C@H]1[C@H]2C=C(C(F)F)C[C@@H]12, ΔE 49 ± 3 kJ/mol   barrier 279 ± 3 kJ/mol

---

From C=CC[C@@H]1C=C[C@H](C#N)C=C1
* C=CC[C@H]1C=CC=C[C@H]1C#N, ΔE -5 ± 3 kJ/mol   barrier 151 ± 3 kJ/mol
* C=CC[C@H]1[C@H]2C=C(C#N)C[C@H]21, ΔE 28 ± 3 kJ/mol   barrier 253 ± 3 kJ/mol
* C=CC.N#CC1C=C=CC=C1, ΔE 278 ± 3 kJ/mol   barrier 333 ± 3 kJ/mol

---

From C[C@]1(S)N[C@H]1C=O
* C/C(S)=[NH+]\C=C/[O-], ΔE 6 ± 2 kJ/mol   barrier 124 ± 2 kJ/mol
* CC(=S)C(N)C=O, ΔE -56 ± 2 kJ/mol   barrier 145 ± 2 kJ/mol
* C/C(S)=[NH+]/C=C/[O-], ΔE 28 ± 2 kJ/mol   barrier 161 ± 2 kJ/mol
* C/C(S)=N\C=C/O, ΔE -56 ± 2 kJ/mol   barrier 171 ± 2 kJ/mol
* C[C@]12N[C@H]1[C@H](O)S2, ΔE 32 ± 2 kJ/mol   barrier 188 ± 2 kJ/mol
* CC1(S)N/C1=C/O, ΔE 86 ± 2 kJ/mol   barrier 302 ± 2 kJ/mol

---

From CN(CS)SN
* C[NH+](C[S-])SN, ΔE 99 ± 2 kJ/mol   barrier 147 ± 2 kJ/mol
* C=NC.NSS, ΔE 41 ± 2 kJ/mol   barrier 232 ± 2 kJ/mol
* C=NC.[NH2+]=S.[SH-], ΔE 243 ± 9 kJ/mol   barrier 272 ± 9 kJ/mol